Substituent effects on [R]CC(N)(O)CN (loss of ammonia), computed (gas phase, no zero-point energy; products apart; lowest routes found; from a machine-learned potential, ±0.6 kcal/mol)

R = dimethylphosphino: CP(C)CC(N)(O)CN → CP(C)CC(=O)CN.N

| R | barrier relative to R = H (kcal/mol) | reaction energy (kcal/mol) |
|---|---|---|
| fluoromethyl | -2 | 10 |
| dimethylphosphino | -2 | 9 |
| cyclopropyl | -1 | 11 |
| mercapto | -1 | 11 |
| H | 0 | 10 |
| 4-cyanophenyl | 2 | 12 |
| methoxymethyl | 2 | 10 |
| isopropyl | 4 | 8 |
| bromo | 5 | 13 |
(R = H: 39 kcal/mol)